Loss of ketene, calculated (gas phase, electronic energies; closed-shell steps only; machine-learned potential, ±0.5 kcal/mol)

barrier in kcal/mol
CC(=O)SS | C=C=O.SS | 67
COC[N+]#C/C=C/C(C)=O | C=C=O.C=CC#[N+]COC | 75
C=COC1CCC1=C | C=C=O.CC1=CCC1 | 51
C=COC(O)(O)C(=C)C | C=C=O.CC(C)=C(O)O | 46
C=C(O)C(Cl)CC | C=C=O.CCCCl | 95
C=C(C)CC(=S)CC(C)=O | C=C(C)CC(=C)S.C=C=O | 56
O=C=CP(O)S | C=C=O.O=PS | 40
C=C(O)C(=C=O)OCCl | C=C=O.O=C=COCCl | 64
O=C=CP(O)S | C=C=O.OP=S | 36
C=C(O)CN(CC)SC | C=C=O.CCN(C)SC | 98
C=COC/C(O)=C(/F)Cl | C=C(O)C(F)Cl.C=C=O | 54
C=COC(C)(OC)C(=C)C | C=C=O.COC(C)=C(C)C | 47